Loss of hydrogen sulfide, calculated (gas phase, electronic energies; products apart; closed-shell steps only)

barrier, reaction energy in kcal/mol
CC/C(F)=C(\CBr)C(C)(C)S | C=C(C)/C(CBr)=C(\F)CC.S | 59 ± 2 | 18 ± 1
CC[C@@H](C)[C@](O)(S)CC | CCC(=O)C(C)CC.S | 43 ± 1 | 6 ± 1
O[C@@H]1N[C@@H](S)CO1 | OC1N=CCO1.S | 44 ± 1 | 15 ± 1
COC/C=N/CS | C=N/C=C\OC.S | 66 ± 1 | 17 ± 1
CCC(S)[SiH2]NC | C/C=C\[SiH2]NC.S | 70 ± 1 | 21 ± 1
CC(F)(S)SCF | C=C(F)SCF.S | 74 ± 2 | 23 ± 1